Lowest calculated barriers found (gas phase, electronic energies; reactants and products apart; closed-shell steps only; from a machine-learned potential)

COC(N)=C=C=C=O

| product | barrier (kcal/mol) | reaction energy (kcal/mol) | kind |
|---|---|---|---|
| COC(=N)C#CC=O | 35 ± 1 | -19 ± 1 | [1,5] hydrogen shift |
| COC(=N)C1=CC1=O | 39 ± 1 | -14 ± 1 |  |
| COC(=N)C=C=C=O | 44 ± 1 | -24 ± 1 | [1,3] hydrogen shift |
| CC(=C=C=O)C(N)=O | 48 ± 2 | -51 ± 1 | [1,3] shift of a group |
| COC1(N)C2=C1C2=O | 48 ± 1 | +33 ± 1 |  |
| CO.N=C=C=C=C=O | 62 ± 2 | +28 ± 2 | loss of methanol |

N#CCCNN.O=C=C1CCO1

| product | barrier (kcal/mol) | reaction energy (kcal/mol) | kind |
|---|---|---|---|
| N#CCCNNC1([C]O)CCO1 | 32 ± 1 | +10 ± 1 | addition |
| N=C=CCNN.O=C=C1CCO1 | 70 ± 1 | +29 ± 1 | hydrogen shift, carried by another molecule |

CC(=S)ON.SC1=CS1

| product | barrier (kcal/mol) | reaction energy (kcal/mol) | kind |
|---|---|---|---|
| C[C@]1(ON)S[C@H]1C(=S)S | 11 ± 1 | -51 ± 1 |  |
| C[C@]1(ON)S[C@@H]1C(=S)S | 12 ± 1 | -49 ± 1 |  |
| C=C(ON)SC1(S)CS1 | 20 ± 1 | -36 ± 1 | addition |

C[Si]1(C)CCC(Cl)(C#N)C1

| product | barrier (kcal/mol) | reaction energy (kcal/mol) | kind |
|---|---|---|---|
| C[Si]1(C)CC=C(C#N)C1.Cl | 55 ± 1 | +11 ± 1 | loss of hydrogen chloride |
| C[Si]1(C)C=C(C#N)CC1.Cl | 55 ± 1 | +12 ± 1 | loss of hydrogen chloride |
| C=C[Si](C)(C)CC(Cl)=C=N | 84 ± 1 | +45 ± 1 |  |
| C=[Si](C)CC(Cl)(C#N)CC | 90 ± 1 | +47 ± 1 |  |
| C=[Si](C)CCC(C)(Cl)C#N | 92 ± 1 | +46 ± 1 |  |
| C.C=[Si]1CCC(Cl)(C#N)C1 | 96 ± 1 | +54 ± 1 | loss of methane |
| C[Si](C)=CCC(C)(Cl)C#N | 100 ± 1 | +42 ± 1 |  |

C#C[C@]1(C#N)[C@@H](C)[C@@H]1N

| product | barrier (kcal/mol) | reaction energy (kcal/mol) | kind |
|---|---|---|---|
| C=C=C(C#N)C(C)C=N | 28 ± 1 | -11 ± 1 |  |
| C#CC(=C=N)C(N)C=C | 51 ± 1 | +21 ± 1 |  |
| C=C=C(C#N)C(N)C=C | 58 ± 1 | -5 ± 1 |  |

CC[C@H]1CC(Cl)=CC[C@@H]1C

| product | barrier (kcal/mol) | reaction energy (kcal/mol) | kind |
|---|---|---|---|
| C=C[C@@H](CC)C[C@@H](Cl)C=C | 77 ± 1 | +27 ± 1 |  |
| CC[C@H]1C=C=CC[C@@H]1C.Cl | 89 ± 1 | +60 ± 1 | loss of hydrogen chloride |
| C=CC(Cl)C/C(=C/C)CC | 91 ± 2 | +23 ± 1 |  |
| C[C@H]1[C@H]2C[C@H](Cl)[C@@H]1C[C@@H]2C | 112 ± 2 | -6 ± 1 |  |